Calculated barriers (gas phase, electronic energies; closed-shell steps only; from a machine-learned potential)

Reactions of CC(C)(N)C(C)(F)/C=C\N

| product | barrier (kcal/mol) |
|---|---|
| C/C(=C/C=N)C(C)(C)N.F | 32.4 ± 0.7 |
| CC(C)(N)C(C)(F)CC=N | 40.0 ± 0.7 |
| C/C(F)=C/CN.CC(C)=N | 60.0 ± 0.7 |
| C/C(F)=C\CN.CC(C)=N | 64.4 ± 0.8 |
| CC(=C=CN)C(C)(C)N.F | 68.8 ± 0.7 |
| C=C(C)C(C)(F)/C=C\N.N | 75.0 ± 0.7 |
| C.CC(C)(N)/C(F)=C\C=N | 76.9 ± 0.7 |
| CC(C)(F)C(C)(N)/C=C\N | 126.6 ± 0.7 |

* * *

Reactions of OC(S)CCCBr

| product | barrier (kcal/mol) |
|---|---|
| O.S=CCCCBr | 41.1 ± 0.5 |
| O=CCCCBr.S | 47.9 ± 0.5 |
| Br.C=CCC(O)S | 62.0 ± 0.5 |
| O/C=C/CCBr.S | 62.5 ± 0.5 |
| O.S/C=C/CCBr | 72.0 ± 0.5 |
| O.S/C=C\CCBr | 72.5 ± 0.5 |
| CCCBr.OC=S | 75.7 ± 0.5 |
| OC(CS)CCBr | 90.8 ± 0.6 |

* * *

Reactions of Br[C@]12CCS[C@H](CO1)O2

| product | barrier (kcal/mol) |
|---|---|
| C1CC2=[O+]C(CO2)S1.[Br-] | 61.5 ± 0.7 |
| BrC[C@]12CS[C@H](CO1)O2 | 65.2 ± 0.7 |
| [S-]CCC1(Br)OCC=[O+]1 | 65.6 ± 2.1 |
| OC1COC(Br)=CCS1 | 70.9 ± 0.7 |
| SCCC1(Br)OC=CO1 | 71.5 ± 0.7 |
| OCC1OC(Br)=CCS1 | 71.6 ± 0.7 |
| O=C[C@@H]1O[C@@H](Br)CCS1 | 85.2 ± 0.6 |

* * *

Reactions of COC/C(C1=CC1)=C(\C)N

| product | barrier (kcal/mol) |
|---|---|
| COCC(C(C)=N)=C1CC1 | 29.3 ± 0.7 |
| CC=C=C(COC)C(C)=N | 42.7 ± 0.7 |